[R]C=CCCl with methylborane: calculated barriers for 7 substituents R (electronic energies, gas phase; relative to separate molecules; lowest routes found; ±0.02 eV)

R = cyanomethyl: BC.N#CC/C=C/CCl → B[C@@H](CCl)[C@@H](C)CC#N

| R | barrier (eV) | reaction energy (eV) |
|---|---|---|
| H | 0.71 | -0.96 |
| hydroxymethyl | 0.65 | -0.95 |
| vinyl | 0.77 | -0.66 |
| 2-oxopropyl | 0.68 | -0.90 |
| methoxy | 0.84 | -0.77 |
| silyl | 0.69 | -0.80 |
| cyanomethyl | 0.69 | -0.96 |